Calculated reaction energies (electronic energies, gas phase; reactants and products apart; closed-shell steps only)

**C/C=N\C(=O)Br.P[C@@H]1C[C@@H]1Cl**

| product | reaction energy (kJ/mol) | kind |
|---|---|---|
| C[C@@H](/N=C(\O)Br)[C@@]1(P)C[C@@H]1Cl | -33 ± 3 | addition |
| CC/N=C(/Br)O[C@@]1(P)C[C@@H]1Cl | +45 ± 3 | addition |

* * *

**CC#Cc1cn(O)ooo1.CC1=CCSN1**

| product | reaction energy (kJ/mol) | kind |
|---|---|---|
| CC1=C=C2OOON(O)[C@@H]2[C@@]2(C)NSC[C@@H]12 | -73 ± 5 | [4+2] cycloaddition |

* * *

**C/C=C/[S+](C)O[BH-](C)C**

| product | reaction energy (kJ/mol) | kind |
|---|---|---|
| CC[CH-][S+](C)OB(C)C | -99 ± 3 | [1,5] hydrogen shift |

* * *

**C[C@@H](S)[C@@](C)(Cl)CN**

| product | reaction energy (kJ/mol) | kind |
|---|---|---|
| C=C(CN)C(C)S.Cl | +90 ± 2 | loss of hydrogen chloride |
| C/C(=C\N)C(C)S.Cl | +68 ± 2 | loss of hydrogen chloride |
| C=CC(C)(Cl)CN.S | +96 ± 2 | loss of hydrogen sulfide |
| CC(Cl)CN.CC=S | +100 ± 2 |  |
| C=N.C[C@@H](S)[C@@H](C)Cl | +102 ± 2 |  |

* * *

**C1O[SiH2]1.O=C=C(O)C=O**

| product | reaction energy (kJ/mol) | kind |
|---|---|---|
| O=C/C(O)=C\O[SiH]1CO1 | -231 ± 3 | addition |
| O=C1CO[SiH2]OC=C1O | -383 ± 3 |  |
| O=C/C(O)=C/O[SiH]1CO1 | -246 ± 3 | addition |
| O=C(/C(O)=C\O)C1O[SiH2]1 | -133 ± 3 | addition |

* * *

**C/C=C/C1=COC(O)P1O**

| product | reaction energy (kJ/mol) | kind |
|---|---|---|
| C/C=C/C(C=O)P(O)C=O | +23 ± 3 |  |
| C/C=C/C(=C/O)P(O)C=O | +41 ± 3 |  |

* * *

**C=C/N=C(\F)Br.FC=C=NCCl**

| product | reaction energy (kJ/mol) | kind |
|---|---|---|
| CC(/N=C(\F)Br)C(=C/F)/N=C\Cl | -183 ± 4 | addition |
| CC(/N=C(\F)Br)N(C#CF)CCl | -1 ± 4 | addition |

* * *

**COCC(=O)C(CN)COC**

| product | reaction energy (kJ/mol) | kind |
|---|---|---|
| COC/C(O)=C(/CN)COC | +33 ± 3 |  |
| C=C(O)C(CN)COC.C=O | +77 ± 3 | loss of formaldehyde |
| COC=C=O.COCCCN | +164 ± 3 |  |
| C.COCC(CN)C(=O)C=O | +9 ± 3 | loss of methane |
| COC.COCC1CNC1=O | +51 ± 3 |  |

* * *

**COC(CP)(NN)ON**

| product | reaction energy (kJ/mol) | kind |
|---|---|---|
| CO/C(=C/P)NN.NO | +74 ± 3 |  |
| CO/C(CP)=N\N.NO | +43 ± 3 |  |
| C=C(NN)ON.COP | +75 ± 3 |  |
| CO/C(=C\P)ON.NN | +116 ± 3 |  |

* * *

**CCC1(C)CCCSC1**

| product | reaction energy (kJ/mol) | kind |
|---|---|---|
| CCC(C)(C)CCC=S | +78 ± 3 |  |
| [CH2-][S+]1CCCC1(C)CC | +222 ± 3 | [1,2] shift of a group |
| CC/C(C)=C/CCSC | +86 ± 3 |  |
| CCCS/C=C(/C)CC | +72 ± 3 |  |

* * *

**CCOC(C)(S)S**

| product | reaction energy (kJ/mol) | kind |
|---|---|---|
| CC(=S)S.CCO | +34 ± 2 | loss of ethanol |
| CCOC(C)=S.S | +8 ± 2 | loss of hydrogen sulfide |
| C=C(S)OCC.S | +79 ± 2 | loss of hydrogen sulfide |
| C=C.CC(O)(S)S | +74 ± 2 | loss of ethylene |
| C=C(S)S.CCO | +76 ± 2 | loss of ethanol |
| CCOC(S)CS | +4 ± 2 |  |

* * *

**C=C1COCC(CC)(CC)O1**

| product | reaction energy (kJ/mol) | kind |
|---|---|---|
| C=C(C)OC(C=O)(CC)CC | 0 ± 2 |  |
| C#CCOCC(O)(CC)CC | +121 ± 2 |  |
| CC[C@@]12COC[C@@](C)(O1)[C@H]2C | -3 ± 2 |  |
| C=C1CCCC(CC)(CO)O1 | -37 ± 2 |  |